Computed reactant, transition state and product (gas phase, electronic energies; ±0.6 kcal/mol)

CCC(O)(S)CCO → CCC(=S)CCO.O (loss of water)

Start (Å)
C -0.10 2.09 0.74
C -0.72 0.72 0.99
C -0.78 -0.16 -0.27
O -1.60 0.43 -1.26
S -1.53 -1.74 0.30
C 0.57 -0.35 -0.95
C 1.70 -0.91 -0.10
O 1.62 -2.31 0.13
H -0.23 2.72 1.61
H 0.97 2.01 0.55
H -0.56 2.57 -0.12
H -1.75 0.85 1.34
H -0.18 0.19 1.77
H -2.50 0.44 -0.92
H -1.49 -2.34 -0.90
H 0.86 0.63 -1.33
H 0.42 -0.99 -1.82
H 2.63 -0.76 -0.63
H 1.77 -0.37 0.85
H 0.76 -2.49 0.52

Saddle point (Å), 40 kcal/mol above the start
C -0.30 2.10 0.58
C -0.73 0.69 0.98
C -0.62 -0.36 -0.10
O -1.67 0.00 -1.24
S -1.36 -1.95 0.32
C 0.70 -0.42 -0.84
C 1.83 -1.00 0.01
O 1.80 -2.41 0.09
H -0.53 2.80 1.38
H 0.77 2.15 0.40
H -0.81 2.44 -0.32
H -1.76 0.68 1.34
H -0.13 0.33 1.82
H -2.31 0.62 -0.86
H -2.06 -1.06 -0.98
H 0.97 0.59 -1.17
H 0.58 -1.04 -1.73
H 2.78 -0.74 -0.45
H 1.82 -0.55 1.01
H 0.89 -2.67 0.27

Product (Å), 9 kcal/mol from the start
C -0.34 1.82 0.84
C -0.54 0.39 1.34
C -0.47 -0.67 0.26
O -2.17 0.86 -1.95
S -1.54 -1.90 0.21
C 0.67 -0.60 -0.71
C 1.99 -0.92 -0.00
O 2.06 -2.26 0.45
H -0.50 2.51 1.66
H 0.67 1.98 0.46
H -1.05 2.05 0.04
H -1.49 0.28 1.86
H 0.25 0.15 2.06
H -2.76 0.98 -2.70
H -2.35 -0.02 -1.63
H 0.73 0.41 -1.13
H 0.52 -1.31 -1.51
H 2.81 -0.79 -0.70
H 2.15 -0.22 0.83
H 1.20 -2.50 0.81

Bond lengths, start to saddle to product (Å; atoms in order): C3–O4 1.41, 1.59, 3.18; S5–H15 1.34, 1.73, 2.74; O4–H15 2.79, 1.16, 0.96